Lowest calculated barriers found (gas phase, electronic energies; products apart; closed-shell steps only)

ClC[C@@H]1[C@H]2C[C@@H]12
→ C=C/C=C\CCl: barrier 44.4 ± 0.4 kcal/mol, ΔE = -25.9 ± 0.4 kcal/mol
→ Cl[C@@H]1C[C@@H]2C[C@@H]21: barrier 47.8 ± 0.4 kcal/mol, ΔE = -14.5 ± 0.4 kcal/mol
→ C=C/C=C/CCl: barrier 56.9 ± 2.0 kcal/mol, ΔE = -27.3 ± 0.4 kcal/mol
→ ClC1CC=CC1: barrier 58.6 ± 0.5 kcal/mol, ΔE = -42.1 ± 0.4 kcal/mol
→ C=C[C@@H]1C[C@@H]1Cl: barrier 68.4 ± 0.4 kcal/mol, ΔE = -15.9 ± 0.4 kcal/mol
→ C=C1[C@H]2C[C@@H]12.Cl: barrier 72.4 ± 0.6 kcal/mol, ΔE = 23.8 ± 0.4 kcal/mol
→ C[C@H]1[C@@H]2[C@@H](Cl)[C@H]12: barrier 89.8 ± 0.4 kcal/mol, ΔE = 0.6 ± 0.4 kcal/mol
→ CC1=CC1CCl: barrier 130.9 ± 0.4 kcal/mol, ΔE = 2.2 ± 0.4 kcal/mol
→ ClCCC1=CC1: barrier 131.9 ± 2.0 kcal/mol, ΔE = 6.3 ± 0.4 kcal/mol
CC(=O)C[C@H]1[C@@H]2[C@@H](Oc3ccccc3)[C@H]12
→ C.O=C=C[C@H]1[C@@H]2[C@@H](Oc3ccccc3)[C@H]12: barrier 89.4 ± 0.6 kcal/mol, ΔE = 26.5 ± 0.6 kcal/mol